Isomers by computed energy, kJ/mol (gas phase, electronic energies; best shapes found)

CC[BH-]1C(N)=C(Cl)[N+]1=O  0
NC1=C(Cl)N(O)CCB1  6 ± 3
C=[BH-]C(=[NH2+])/C(Cl)=N\CO  14 ± 3
N[C@H]1BCCN2O[C@]12Cl  80 ± 3
NC1=[BH-]CC[N+](=O)C1Cl  90 ± 9

CC(=O)[C@@H]1[C@@H](C)[C@H]1O  0
CC(=O)[C@@]1(C)C[C@@H]1O  1 ± 1
C[C@]12[C@@H](O)[C@@H]1[C@]2(C)O  127 ± 1

CCCN1CNC(=N)C1  0
CCCN(CN)CC#N  20 ± 3
CCC1C(=N)CN1CN  91 ± 3
CCCN1C[C]NC1N  152 ± 3

CN1CCC[C@H](CCl)[C@@]1(C)Cl  0
C/N=C\CC[C@H](CCl)[C@@H](C)Cl  86 ± 3
C=C(Cl)N(C)CCCCCCl  108 ± 3
C=C(Cl)C(CCl)CCCNC  112 ± 3

C[C@H]1N[SiH2][C@@H](C)[C@@H]1[Si@H]1CS1  0
CC(=N)[C@H]1[SiH2]CS[SiH2][C@H]1C  22 ± 3
C[SiH2][C@H](C(C)=N)[C@H](C)[SiH]=S  58 ± 3
CC(=N)[C@@H]([SiH2]C=S)[C@H](C)[SiH3]  217 ± 3

C=C/N=C(Cl)\C=C\F  0
CC1N=C(Cl)/C1=C/F  21 ± 2
C#C/C(Cl)=N\C(C)F  52 ± 2
C/C=N\C(Cl)=C=CF  88 ± 2
CC/N=C(/Cl)C#CF  137 ± 2

O=C(CO)C1CCCN1  0
C=NC(CC)C(=O)CO  59 ± 3
O[C@]1([C@H]2CCCN2)CO1  83 ± 3
O=C(CO)C1C[CH-]C[NH2+]1  306 ± 3

CCC(=O)COC=O  0
C/C=C(/O)COC=O  41 ± 1
C/C=C(\CO)OC=O  59 ± 1
C/C=C1\COC(O)O1  66 ± 1

N/C=C(C=S)\C=N/P  0
N=CN(P)C1C=CS1  38 ± 3
NC1C(C=S)=CN1P  67 ± 2
N[C@H]1C2=CS[C@@H]2N1P  194 ± 2

NC1=C(S)CPC1  0
C=C1SC1(N)CP  127 ± 2
C#C[C@H](N)[C@H](P)S  201 ± 2
C#CC(N)(S)CP  202 ± 2
C#CC([NH3+])([S-])CP  277 ± 2
SC12CPC[C-]1[NH2+]2  294 ± 2
PCC1(S)[C-]=C[NH2+]1  420 ± 2